Calculated barriers (gas phase, no zero-point energy; closed-shell steps only; from a machine-learned potential)

CC(=N)C(=O)SOCBr
  CC(=N)C(O)=S.O=CBr   activation energy 55.0 ± 0.7 kcal/mol
  CC(=N)C(=O)C(Br)OS   activation energy 89.4 ± 0.7 kcal/mol
  C.N#CC(=O)SOCBr   activation energy 107.2 ± 2.1 kcal/mol  (loss of methane)

---

CC(C)C(Br)=C=O
  C[C@@H]1C[C@]1(Br)C=O   activation energy 57.1 ± 0.5 kcal/mol
  CC(C)=C(Br)C=O   activation energy 62.8 ± 0.5 kcal/mol  ([1,3] hydrogen shift)
  C=CC.OC#CBr   activation energy 74.2 ± 0.5 kcal/mol  (loss of propene)
  C/C=C(\Br)C(C)=O   activation energy 74.7 ± 0.5 kcal/mol  ([1,3] shift of a group)

---

CC(C)(S)C(C=S)CO
  CC1(C)S[C@@H](S)[C@H]1CO   activation energy 32.6 ± 0.6 kcal/mol
  C=O.CC(C)(S)/C=C/S   activation energy 37.9 ± 0.7 kcal/mol  (loss of formaldehyde)
  C=C(C)S.OC/C=C\S   activation energy 46.4 ± 0.6 kcal/mol
  C=C(C)C(C=S)CO.S   activation energy 64.5 ± 0.6 kcal/mol  (loss of hydrogen sulfide)
  CC(C)=S.OCCC=S   activation energy 75.0 ± 0.7 kcal/mol
  C=O.CC(C)(S)CC=S   activation energy 90.2 ± 0.6 kcal/mol  (loss of formaldehyde)

---

CC[N+]1=C(O)CC=[C-]1
  CCN1[C]CC=C1O   activation energy 26.2 ± 0.6 kcal/mol  ([1,2] hydrogen shift)
  CCN=C=CC[C]O   activation energy 55.1 ± 0.6 kcal/mol  (ring opening)
  C=C[C]N([C]O)CC   activation energy 58.4 ± 0.6 kcal/mol  (ring opening)
  CC[NH+]1[C-]=CCC1=O   activation energy 58.6 ± 0.6 kcal/mol  ([1,3] hydrogen shift)
  CCC1=CCC(O)=N1   activation energy 62.4 ± 0.7 kcal/mol  ([1,2] shift of a group)
  CCN1[C]CCC1=O   activation energy 64.3 ± 0.6 kcal/mol  ([1,4] hydrogen shift)

---

O=C1OCCCC1O
  O[C@@]12OCCC[C@@H]1O2   activation energy 50.5 ± 0.3 kcal/mol
  O=CCCCO.[C-]#[O+]   activation energy 56.1 ± 0.3 kcal/mol  (loss of carbon monoxide)
  O=CCCCO[C]O   activation energy 57.8 ± 0.3 kcal/mol
  C=CCC(O)C(=O)O   activation energy 68.6 ± 0.3 kcal/mol
  O.O=C1C=CCCO1   activation energy 75.9 ± 0.3 kcal/mol  (loss of water)
  O=CCCC(O)C=O   activation energy 76.2 ± 0.3 kcal/mol
  CCCOC(=O)C=O   activation energy 100.3 ± 0.3 kcal/mol

---

C=CC(CC)(N=O)SC
  C=C/C(CC)=N/O.C=S   activation energy 32.3 ± 0.6 kcal/mol
  C/C=C(/CC)N=O.C=S   activation energy 38.7 ± 0.6 kcal/mol
  C/C=C(\CC)N=O.C=S   activation energy 44.5 ± 0.6 kcal/mol
  C=C.C=C/C(=N/O)SC   activation energy 48.9 ± 0.6 kcal/mol  (loss of ethylene)
  C=CC([S-])(CC)[N+](C)=O   activation energy 54.0 ± 0.7 kcal/mol  ([1,3] shift of a group)
  C/C=C(\N=O)SC.C=C   activation energy 55.4 ± 0.6 kcal/mol  (loss of ethylene)
  C#C.CC/C(=N\O)SC   activation energy 65.4 ± 0.6 kcal/mol  (loss of acetylene)

---

CC(CN)OCN=C=O
  CC1CNC(=O)NCO1   activation energy 47.9 ± 0.6 kcal/mol
  C=NC(=O)OC(C)CN   activation energy 49.4 ± 0.6 kcal/mol  ([1,3] shift of a group)
  C=NC=O.CC(=O)CN   activation energy 53.3 ± 0.6 kcal/mol
  C/C=C\N.O=C=NCO   activation energy 70.9 ± 0.6 kcal/mol
  C=CCN.O=C=NCO   activation energy 71.2 ± 0.6 kcal/mol
  C=O.CC(CN)N=C=O   activation energy 76.8 ± 0.6 kcal/mol  (loss of formaldehyde)
  NCC1CC(=O)NCO1   activation energy 90.4 ± 0.6 kcal/mol
  C=N.C[CH-][OH+]CN=C=O   activation energy 99.8 ± 0.6 kcal/mol

---

C[C@@](S)(OCO)[C@H](O)Cl
  CC(=S)C(O)Cl.OCO   activation energy 38.0 ± 0.6 kcal/mol
  CC(S)(C=O)OCO.Cl   activation energy 38.8 ± 0.6 kcal/mol  (loss of hydrogen chloride)
  C=O.C[C@](O)(S)[C@H](O)Cl   activation energy 48.5 ± 0.6 kcal/mol  (loss of formaldehyde)

---

NC1OCN=C1N=O
  N=COCN=C=NO   activation energy 35.0 ± 2.1 kcal/mol
  NC1OC=N/C1=N/O   activation energy 46.7 ± 2.1 kcal/mol
  N=C/C(N=O)=N\CO   activation energy 53.3 ± 2.1 kcal/mol
  NC1OC=[NH+]/C1=N/[O-]   activation energy 55.5 ± 2.1 kcal/mol  ([1,2] hydrogen shift)

---

NSSC(=O)N(F)OSO
  N=S.OSON(F)C(O)=S   activation energy 45.4 ± 2.1 kcal/mol
  NSSC1(O)OSON1F   activation energy 58.9 ± 0.7 kcal/mol

---

CC/C(=N\[SiH3])N(C)CS
  CC/C(N[SiH3])=[N+](/C)C[S-]   activation energy 34.8 ± 0.6 kcal/mol  ([1,5] hydrogen shift)
  CC/C(=N\[SiH3])[NH+](C)C[S-]   activation energy 39.3 ± 0.6 kcal/mol  ([1,3] hydrogen shift)

---

CCC(=S)/C(C)=C(/C)F
  CCC1=C(C)C(C)(F)S1   activation energy 33.1 ± 0.6 kcal/mol  (ring closure (ring of 4))
  C/C=C(S)/C(C)=C(/C)F   activation energy 61.0 ± 0.6 kcal/mol  ([1,3] hydrogen shift)